Calculated reactions, lowest barriers found (gas phase, electronic energies; relative to separate molecules; products apart, ions in contact; closed-shell steps only; machine-learned potential)

reaction, reaction energy, barrier (eV)
Br.CC(=O)OP(=O)(O)O -> CC(=O)O[P+](O)(O)O.[Br-] | -0.09 ± 0.03 | -0.03 ± 0.03
Br.CC(=O)OP(=O)(O)O -> CC(O)(Br)OP(=O)(O)O | -0.12 ± 0.03 | 1.33 ± 0.03
C=COC -> [CH2-]/[O+]=C\C | 2.03 ± 0.01 | 2.68 ± 0.01
C=COC -> CCC=O | -0.82 ± 0.01 | 3.29 ± 0.01
C=COC -> C#C.CO | 1.52 ± 0.01 | 3.56 ± 0.01
C=COC -> C1COC1 | 0.26 ± 0.01 | 3.64 ± 0.01
C=COC -> [CH2-]/[O+]=C/C | 2.22 ± 0.01 | 3.72 ± 0.01
C=COCOC(F)(F)F -> C=COCF.O=C(F)F | 0.37 ± 0.03 | 2.25 ± 0.03
C=COCOC(F)(F)F -> O=CCCOC(F)(F)F | -0.67 ± 0.03 | 3.31 ± 0.09
C=COCOC(F)(F)F -> C=COC(F)(F)F.C=O | 0.69 ± 0.03 | 3.44 ± 0.03
C=COCOC(F)(F)F -> C#C.OCOC(F)(F)F | 1.31 ± 0.03 | 3.67 ± 0.03
C=COCOC(F)(F)F -> C=C.O=COC(F)(F)F | 0.01 ± 0.03 | 4.17 ± 0.03
C=COCOC(F)(F)F -> C=O.O=CCC(F)(F)F | 0.24 ± 0.03 | 4.21 ± 0.03
C=COCOC(F)(F)F -> FC1CC(F)(F)OCO1 | -0.85 ± 0.03 | 4.32 ± 0.03
C#CC(=C)N=C(C)C -> C#CC1=NC(C)(C)C1 | 0.15 ± 0.02 | 1.77 ± 0.02
C#CC(=C)N=C(C)C -> C=C(C)N1C(=C)C1=C | 0.88 ± 0.02 | 2.32 ± 0.02
C#CC(=C)N=C(C)C -> C#C/C(C)=N\C(=C)C | 0.00 ± 0.02 | 2.62 ± 0.02